Computed reactions, easiest found (gas phase, electronic energies; products apart, ions in contact; closed-shell steps only)

# C=CCCSS
→ CC1CCSS1: activation energy 42.4 ± 0.6 kcal/mol, energy change -17.4 ± 0.4 kcal/mol
→ C1CCSSC1: activation energy 57.9 ± 0.4 kcal/mol, energy change -20.6 ± 0.4 kcal/mol
→ C=CC=C.SS: activation energy 60.9 ± 0.4 kcal/mol, energy change 21.6 ± 0.4 kcal/mol  (loss of butadiene)

# O=C1C=C2CCC(C1)C2
→ C=CCCC(=C)C=C=O: activation energy 49.8 ± 0.4 kcal/mol, energy change 7.2 ± 0.4 kcal/mol
→ O=C1C[C@H]2CC[C@H]3[C@@H]1[C@@H]23: activation energy 68.6 ± 0.4 kcal/mol, energy change -22.6 ± 0.5 kcal/mol
→ OC1=CC2CCC(=C1)C2: activation energy 72.8 ± 0.4 kcal/mol, energy change 14.8 ± 0.4 kcal/mol  ([1,3] hydrogen shift)
→ C=C(O)C=C1CC=CC1: activation energy 83.1 ± 0.5 kcal/mol, energy change -5.3 ± 0.4 kcal/mol

# CC(=O)N1OOC1=O
→ CC(=O)N=O.O=C=O: activation energy 15.5 ± 2.1 kcal/mol, energy change -53.7 ± 2.1 kcal/mol  (retro-[2+2] cycloaddition)
→ CC1=NOO1.O=C=O: activation energy 30.3 ± 0.6 kcal/mol, energy change -7.9 ± 0.6 kcal/mol  (loss of carbon dioxide)
→ C=C=O.OC1=NOO1: activation energy 52.2 ± 0.6 kcal/mol, energy change 45.7 ± 0.6 kcal/mol  (loss of ketene)

# FC[C@]12C[C@H]1CN2
→ C=CCC(=N)CF: activation energy 34.8 ± 2.1 kcal/mol, energy change -24.9 ± 0.5 kcal/mol
→ C=C1CC(F)CN1: activation energy 57.0 ± 0.5 kcal/mol, energy change -36.7 ± 0.5 kcal/mol
→ C=C1CNC1CF: activation energy 62.7 ± 0.6 kcal/mol, energy change -7.6 ± 0.5 kcal/mol
→ CC1CN/C1=C\F: activation energy 77.5 ± 0.5 kcal/mol, energy change -11.4 ± 0.5 kcal/mol

# CCC#CC(C)(C)C=O
→ CCC(=C=C(C)C)C=O: activation energy 54.1 ± 0.4 kcal/mol, energy change -6.1 ± 0.4 kcal/mol  ([1,3] shift of a group)
→ CCC1=C=C(C)C(C)O1: activation energy 67.7 ± 0.4 kcal/mol, energy change 26.9 ± 0.4 kcal/mol
→ C=C(C)C#CCC.C=O: activation energy 77.5 ± 0.5 kcal/mol, energy change 28.8 ± 0.4 kcal/mol  (loss of formaldehyde)
→ CC(C)(C=O)C=C1CC1: activation energy 104.5 ± 0.4 kcal/mol, energy change 7.3 ± 0.4 kcal/mol

# NC1=C(F)C(Cl)CCC1
→ NC1(Cl)CCCC=C1F: activation energy 28.4 ± 0.6 kcal/mol, energy change 1.3 ± 0.6 kcal/mol  ([1,3] shift of a group)
→ F.N=C1C=C(Cl)CCC1: activation energy 86.8 ± 0.6 kcal/mol, energy change 8.0 ± 0.6 kcal/mol  (loss of hydrogen fluoride)
→ C=CCC(N)/C(F)=C\Cl: activation energy 99.5 ± 0.7 kcal/mol, energy change 33.3 ± 0.6 kcal/mol

# CCC(CC)[Si@H]1C[C@H](C)C1=O
→ CCC(CC)[Si@H]1C[C@@H]1C.[C-]#[O+]: activation energy 44.5 ± 0.8 kcal/mol, energy change 16.0 ± 0.8 kcal/mol  (loss of carbon monoxide)
→ CCC[Si](=C=O)C(CC)CC: activation energy 70.8 ± 0.8 kcal/mol, energy change 13.5 ± 0.8 kcal/mol
→ C=CC(=O)[SiH](C)C(CC)CC: activation energy 95.3 ± 0.8 kcal/mol, energy change -0.5 ± 0.8 kcal/mol
→ C=C.CCC[Si@H]1C[C@H](C)C1=O: activation energy 109.6 ± 0.8 kcal/mol, energy change 24.5 ± 0.8 kcal/mol  (loss of ethylene)

# CCOC(O)(OC)/C(Cl)=C/O
→ CCOC(=O)/C(Cl)=C/O.CO: activation energy 37.4 ± 0.8 kcal/mol, energy change -2.3 ± 0.8 kcal/mol  (loss of methanol)
→ CCO.COC(=O)/C(Cl)=C/O: activation energy 40.9 ± 0.8 kcal/mol, energy change -2.3 ± 0.8 kcal/mol  (loss of ethanol)
→ CC=O.CO/C(O)=C(/Cl)CO: activation energy 50.5 ± 0.8 kcal/mol, energy change 18.7 ± 0.8 kcal/mol  (loss of acetaldehyde)
→ CCOC(=O)OC.O/C=C\Cl: activation energy 69.6 ± 0.8 kcal/mol, energy change -6.0 ± 0.8 kcal/mol
→ CCO[C@]1(OC)O[C@@]1(Cl)CO: activation energy 76.7 ± 0.8 kcal/mol, energy change 18.8 ± 0.8 kcal/mol
→ C/C(Cl)=C/O.CCOC(=O)O: activation energy 82.3 ± 0.8 kcal/mol, energy change -20.3 ± 0.8 kcal/mol

# C[C@]12C=C[C@H](CCC1)C2
→ C=CCC1CC=C(C)C1: activation energy 65.4 ± 0.4 kcal/mol, energy change 15.3 ± 0.4 kcal/mol
→ C[C@@]12CCCC=C[C@@H]1C2: activation energy 76.7 ± 2.0 kcal/mol, energy change 21.3 ± 0.4 kcal/mol  ([1,3] shift of a group)
→ C[C@@]12CCC[C@H]3C[C@@H]1[C@H]32: activation energy 93.9 ± 2.0 kcal/mol, energy change 26.9 ± 0.4 kcal/mol
→ C[C@]12C[C@@H]3C[C@H](C1)[C@@H]3C2: activation energy 101.9 ± 0.4 kcal/mol, energy change 3.9 ± 0.4 kcal/mol
→ C[C@@]12C[C@H]3C[C@@H](C1)[C@@H]2C3: activation energy 102.1 ± 0.4 kcal/mol, energy change 3.5 ± 0.4 kcal/mol
→ C[C@]12CC[C@@H]3[C@H](C1)[C@@H]3C2: activation energy 105.6 ± 0.4 kcal/mol, energy change 1.9 ± 0.4 kcal/mol

# C[C@H]1CS[C@H](C)[C@@H]1C=O
→ C=CCSC(C)/C=C/O: activation energy 58.8 ± 0.6 kcal/mol, energy change 28.6 ± 0.6 kcal/mol
→ C/C=C(/C=O)C(C)CS: activation energy 65.8 ± 0.6 kcal/mol, energy change 12.5 ± 0.6 kcal/mol
→ C=C[C@H](C=O)[C@@H](C)CS: activation energy 71.1 ± 0.7 kcal/mol, energy change 22.9 ± 0.6 kcal/mol
→ C=O.CC1=CC(C)SC1: activation energy 74.6 ± 0.7 kcal/mol, energy change 26.7 ± 0.6 kcal/mol  (loss of formaldehyde)
→ CCCSC(C)C=C=O: activation energy 97.0 ± 0.6 kcal/mol, energy change 20.0 ± 0.6 kcal/mol

# C=CN1CNC(=O)C1=O
→ C=CN1CN=C(O)C1=O: activation energy 52.2 ± 0.6 kcal/mol, energy change 5.2 ± 0.6 kcal/mol  ([1,3] hydrogen shift)
→ C=C[NH+]1CN=C([O-])C1=O: activation energy 85.3 ± 0.6 kcal/mol, energy change 55.4 ± 0.6 kcal/mol  (hydrogen shift)
→ C=CN(C=O)CN=C=O: activation energy 94.7 ± 0.7 kcal/mol, energy change 10.2 ± 0.6 kcal/mol
→ C=C/N=C/NC(=O)C=O: activation energy 96.4 ± 0.7 kcal/mol, energy change 26.0 ± 0.6 kcal/mol
→ C=CN(C=N)C(=O)C=O: activation energy 97.3 ± 0.6 kcal/mol, energy change 29.7 ± 0.6 kcal/mol
→ O=C1C2=NCN1CCO2: activation energy 115.0 ± 0.7 kcal/mol, energy change 77.2 ± 0.6 kcal/mol

# CC(C)=CSC(C)(Br)NS
→ CC(C)=CC(C)(NS)SBr: activation energy 36.6 ± 0.7 kcal/mol, energy change -0.1 ± 0.7 kcal/mol
→ C/C(Br)=N\S.CC(C)C=S: activation energy 43.8 ± 0.7 kcal/mol, energy change 19.3 ± 0.7 kcal/mol
→ CC(C)=C[SH+]/C(C)=N/S.[Br-]: activation energy 57.7 ± 0.7 kcal/mol, energy change 34.5 ± 0.7 kcal/mol  (loss of bromide)